Easiest reactions found, calculated (gas phase, electronic energies; relative to separate molecules; products apart, ions in contact; closed-shell steps only; from a machine-learned potential)

# CC/C(OOC)=C(\O)SS
- CCC(=O)/C(O)=[S+]/S.C[O-]: activation energy 3.8 ± 0.7 kcal/mol, ΔE 2.9 ± 2.1 kcal/mol
- C=O.CCC(=O)C(O)SS: activation energy 3.9 ± 0.7 kcal/mol, ΔE -56.7 ± 0.7 kcal/mol
# CN.OCC1CN1
- CNCC(N)CO: activation energy 60.5 ± 0.5 kcal/mol, ΔE -28.5 ± 0.5 kcal/mol
# C=C/C=C/OC.OCCC1CN1
- COC/C=C\C[C@H](O)C[C@@H]1CN1: activation energy 58.0 ± 2.2 kcal/mol, ΔE -15.2 ± 0.8 kcal/mol